[R]C=C=C with cyanide (hydrogen transfer between molecules): calculated barriers for 8 substituents R (gas phase, electronic energies; relative to the pair in contact; products in contact; lowest routes found; ±2 kJ/mol)

R = difluoromethyl: C=C=CC(F)F.[C-]#N → C#N.[CH-]=C=CC(F)F

| R | barrier (kJ/mol) | reaction energy (kJ/mol) |
|---|---|---|
| cyano | 34 | +12 |
| methylsulfonyl | 42 | +16 |
| trifluoromethyl | 43 | +30 |
| difluoromethyl | 48 | +39 |
| ethynyl | 48 | +37 |
| silyl | 53 | +43 |
| acetoxy | 68 | +64 |
| carbamoyl | 73 | +54 |